Lowest calculated barriers found (gas phase, no zero-point energy; products apart; machine-learned potential)

reactant: CC12CN1C2=N
product: C=C(C)N=C=N
barrier: 30.0 ± 0.4 kcal/mol
reaction energy: -37.5 ± 0.4 kcal/mol

reactant: CC12CN1C2=N
product: C=NC(C)=C=N
barrier: 45.0 ± 0.5 kcal/mol
reaction energy: -14.0 ± 0.4 kcal/mol

reactant: CC12CN1C2=N
product: C=C1CN=C1N
barrier: 57.1 ± 0.5 kcal/mol
reaction energy: -26.2 ± 0.4 kcal/mol

reactant: CC12CN1C2=N
product: CC1(C=N)C=N1
barrier: 57.7 ± 0.4 kcal/mol
reaction energy: -9.1 ± 0.5 kcal/mol

reactant: CC12CN1C2=N
product: CC1(C#N)CN1
barrier: 61.8 ± 0.4 kcal/mol
reaction energy: -33.0 ± 0.4 kcal/mol

reactant: CC12CN1C2=N
product: C=C1CNC1=N
barrier: 63.7 ± 0.4 kcal/mol
reaction energy: -26.0 ± 0.4 kcal/mol

reactant: CC12CN1C2=N
product: CC1CN1C#N
barrier: 68.6 ± 0.4 kcal/mol
reaction energy: -25.5 ± 0.4 kcal/mol

* * *

reactant: CO/C(O)=C(/C)S
product: CC(S)=C=O.CO
barrier: 41.3 ± 0.5 kcal/mol
reaction energy: 14.2 ± 0.5 kcal/mol

reactant: CO/C(O)=C(/C)S
product: C[SH+]/C(C)=C(\[O-])O
barrier: 42.1 ± 2.1 kcal/mol
reaction energy: 5.0 ± 0.5 kcal/mol

reactant: CO/C(O)=C(/C)S
product: C.COC(O)=C=S
barrier: 106.1 ± 0.5 kcal/mol
reaction energy: 34.3 ± 0.5 kcal/mol

* * *

reactant: C/C(N)=C(\C)C(C)C(N)=O
product: CC1=C(C)C(C)C(=O)N1.N
barrier: 53.1 ± 0.7 kcal/mol
reaction energy: 2.0 ± 0.7 kcal/mol

reactant: C/C(N)=C(\C)C(C)C(N)=O
product: CC(=N)C(C)/C(C)=C(/N)O
barrier: 64.7 ± 0.7 kcal/mol
reaction energy: 16.7 ± 0.7 kcal/mol

reactant: C/C(N)=C(\C)C(C)C(N)=O
product: CC(=C=O)/C(C)=C(/C)N.N
barrier: 77.4 ± 0.7 kcal/mol
reaction energy: 37.6 ± 0.7 kcal/mol

reactant: C/C(N)=C(\C)C(C)C(N)=O
product: C=C(C(C)=N)[C@H](C)[C@@H](N)O
barrier: 77.9 ± 0.7 kcal/mol
reaction energy: 24.0 ± 0.7 kcal/mol

reactant: C/C(N)=C(\C)C(C)C(N)=O
product: C/C=C(\N)O.C=C=C(C)N
barrier: 78.0 ± 0.7 kcal/mol
reaction energy: 64.0 ± 0.7 kcal/mol

reactant: C/C(N)=C(\C)C(C)C(N)=O
product: CC/C(C)=C(/C)N.N=C=O
barrier: 87.9 ± 0.7 kcal/mol
reaction energy: 19.0 ± 0.7 kcal/mol

* * *

reactant: CC[C@H](/C=C(\C)Cl)[C@H](O)F
product: CCC(C=O)/C=C(\C)Cl.F
barrier: 45.8 ± 0.7 kcal/mol
reaction energy: 12.8 ± 0.7 kcal/mol

reactant: CC[C@H](/C=C(\C)Cl)[C@H](O)F
product: CC/C=C\C(C)Cl.O=CF
barrier: 54.1 ± 0.7 kcal/mol
reaction energy: 11.0 ± 0.7 kcal/mol

reactant: CC[C@H](/C=C(\C)Cl)[C@H](O)F
product: CCC(/C=C(\C)Cl)=C\O.F
barrier: 58.5 ± 0.7 kcal/mol
reaction energy: 18.1 ± 0.7 kcal/mol

reactant: CC[C@H](/C=C(\C)Cl)[C@H](O)F
product: C=C.C[C@H](Cl)/C=C\[C@H](O)F
barrier: 67.3 ± 0.7 kcal/mol
reaction energy: 30.9 ± 0.7 kcal/mol

reactant: CC[C@H](/C=C(\C)Cl)[C@H](O)F
product: CC#C[C@@H](CC)[C@H](O)F.Cl
barrier: 67.9 ± 0.7 kcal/mol
reaction energy: 27.6 ± 0.7 kcal/mol

reactant: CC[C@H](/C=C(\C)Cl)[C@H](O)F
product: CCC(=C/F)/C=C(\C)Cl.O
barrier: 80.8 ± 0.7 kcal/mol
reaction energy: 21.4 ± 0.7 kcal/mol